Ring closure (ring of 4): 6 computed examples (gas phase, no zero-point energy; closed-shell steps only; machine-learned potential)

barrier, reaction energy in kJ/mol
- C#CC(=S)C=S → C#CC1=CSS1: 87 ± 9, -39 ± 2
- C#CC(CCS)SC → C[S+]1C=[C-]C1CCS: 244 ± 2, 239 ± 2
- CC=C=C(C)C=O → C/C=C1/OC=C1C: 191 ± 1, 67 ± 1
- C=C/C(=C\C(C)N)CCC → CCCC1=CC[C@H]1[C@@H](C)N: 204 ± 3, 34 ± 3
- CC(N)(S)C#CF → CC1(S)[C-]=C(F)[NH2+]1: 184 ± 2, 142 ± 2
- C=C(C)C(=C)C(=C)F → C=C(C)C1=C(F)CC1: 170 ± 2, 15 ± 2